Computed activation energies (gas phase, electronic energies; closed-shell steps only; from a machine-learned potential)

CO[C@@]1(C)CC[C@@](C)(O)C1
→ COC1(C)CC=C(C)C1.O: activation energy 69.9 ± 0.4 kcal/mol  (loss of water)
→ CC1=CC(C)(O)CC1.CO: activation energy 71.1 ± 0.4 kcal/mol  (loss of methanol)
→ C=C1CCC(C)(OC)C1.O: activation energy 71.7 ± 0.4 kcal/mol  (loss of water)
→ COC(C)(C)CCC(C)=O: activation energy 85.4 ± 0.5 kcal/mol
→ CCC(C)(CC(C)=O)OC: activation energy 87.0 ± 0.4 kcal/mol
→ C=C(CCC(C)(C)O)OC: activation energy 107.4 ± 0.4 kcal/mol
→ C=C(O)CCC(C)(C)OC: activation energy 110.0 ± 0.4 kcal/mol

* * *

C=CSC(O)CC
→ CC=S.CCC=O: activation energy 34.8 ± 0.5 kcal/mol
→ C/C=C/O.CC=S: activation energy 45.5 ± 0.5 kcal/mol
→ C=CS.CCC=O: activation energy 49.1 ± 0.5 kcal/mol
→ C=CS/C=C/C.O: activation energy 69.9 ± 0.5 kcal/mol  (loss of water)

* * *

C/C=C(\N)C(O)(F)CCOC
→ C/C=C(\N)C(=O)CCOC.F: activation energy 42.8 ± 0.8 kcal/mol  (loss of hydrogen fluoride)
→ C/C=C(N)/C(O)=C/COC.F: activation energy 48.9 ± 0.8 kcal/mol  (loss of hydrogen fluoride)
→ CCC(=N)C(O)(F)CCOC: activation energy 77.3 ± 0.8 kcal/mol  ([1,3] hydrogen shift)
→ C/C=C(\N)C(=O)F.CCOC: activation energy 90.3 ± 0.8 kcal/mol
→ C/C=C(\N)C(O)(F)CC.C=O: activation energy 90.7 ± 2.1 kcal/mol  (loss of formaldehyde)

* * *

O/C=C1/CCC=NC1=S
→ O=CC1=C(S)N=CCC1: activation energy 6.0 ± 0.6 kcal/mol  ([1,5] hydrogen shift)
→ O/C=C1/CC=CN=C1S: activation energy 70.6 ± 0.7 kcal/mol  ([1,5] hydrogen shift)
→ O[C@@H]1[C@H]2CC[C@@]13SC3=N2: activation energy 78.1 ± 0.7 kcal/mol